Calculated reactions, lowest barriers found (gas phase, no zero-point energy; products in contact; from a machine-learned potential, ±0.6 kcal/mol)

COCO/C(C)=[NH+]\S
→ C/C=[NH+]/S.C=O.C=O: ΔE = 23.7 kcal/mol, barrier 47.9 kcal/mol
→ C=O.CO/C(C)=[NH+]\S: ΔE = 2.8 kcal/mol, barrier 64.5 kcal/mol
→ CC1(N[SH2+])COCO1: ΔE = 18.7 kcal/mol, barrier 65.2 kcal/mol
→ CC1([NH2+]S)COCO1: ΔE = 1.8 kcal/mol, barrier 75.2 kcal/mol
→ C=O.CC(=O)[NH+](C)S: ΔE = 9.9 kcal/mol, barrier 76.4 kcal/mol
→ C.S/[NH+]=C1\COCO1: ΔE = 6.8 kcal/mol, barrier 88.3 kcal/mol